Calculated reactions (gas phase, no zero-point energy; relative to separate molecules; closed-shell steps only; from a machine-learned potential, ±3 kJ/mol)

reactant: C(C=[CH2:4])=[CH2:3].N#CC/[CH:1]=[CH:2]\C#N
product: N#CC[C@H:1]1[C@@H:2](C#N)[CH2:4]C=C[CH2:3]1
bonds: formed C1–C3, C2–C4
barrier: 83 kJ/mol

reactant: C=C[CH:4]=[CH2:3].N#C/[CH:1]=C\[CH2:2]C#N
product: C=C[CH2:4][CH2:3][CH:1](C#N)/C=[CH:2]/C#N
bonds: broken C2–H5; formed C1–C3, H5–C4
barrier: 148 kJ/mol

reactant: C=C[CH:4]=[CH2:3].N#CC/[CH:1]=C\C#[N:2]
product: C=C[C@H:4]1[C@H:1](CC#N)C=C=[N:2][CH2:3]1
bonds: formed C1–C4, N2–C3
barrier: 173 kJ/mol

reactant: C=C[CH:4]=[CH2:3].N#C/C=C\[CH2:1]C#[N:2]
product: C=C[CH2:4][CH2:3][N:2]=C=[CH:1]/C=C\C#N
bonds: broken C1–H5; formed N2–C3, H5–C4
barrier: 189 kJ/mol

reactant: C[C@]1([OH:1])O[C@@H]1F.N=N/[CH:3]=N\C#[CH:2]
product: C[C@]1([O:1][C@@H:3](N=N)N=C=[CH2:2])O[C@@H]1F
bonds: broken O1–H4; formed O1–C3, H4–C2
barrier: 172 kJ/mol

reactant: C[C@]1(O)O[C@@H:1]1F.N=N/[CH:3]=N\C#[CH:2]
product: C[C@]1(O)O[C@@:1]1(F)[C@@H:3](N=N)N=C=[CH2:2]
bonds: broken C1–H4; formed C1–C3, H4–C2
barrier: 262 kJ/mol

reactant: CCC[CH:1]([CH3:2])[CH:3]=C=[NH:4]
product: C(#[CH:3])[NH2:4].CCC[CH:1]=[CH2:2]
bonds: broken C1–C3, C2–H5; formed N4–H5
barrier: 275 kJ/mol

reactant: CCCC(C)[CH:1]=C=[NH:2]
product: CCCC(C)[CH2:1]C#[N:2]
bonds: broken N2–H3; formed C1–H3
barrier: 279 kJ/mol

reactant: CC(C[CH2:1]C)[CH:2]=[C:3]=N
product: C[C@@H]1C[C@@H:1](C)[C:3](=N)[CH2:2]1
bonds: broken C1–H4; formed C1–C3, C2–H4
barrier: 313 kJ/mol

reactant: CC[CH2:1][CH:2](C)C=C=[NH:3]
product: C/[CH:2]=C\C#[N:3].CC[CH3:1]
bonds: broken C1–C2, N3–H4; formed C1–H4
barrier: 343 kJ/mol

reactant: CCC[CH:1](C=C=[NH:3])[CH3:2]
product: CCC/[CH:1]=C\C#[N:3].[CH4:2]
bonds: broken C1–C2, N3–H4; formed C2–H4
barrier: 345 kJ/mol

reactant: CCCC(C)[CH:1]=C=[NH:2]
product: CCCC(C)[C:1]#C[NH2:2]
bonds: broken C1–H3; formed N2–H3
barrier: 357 kJ/mol